Calculated reactions (electronic energies, gas phase; relative to separate molecules; from a machine-learned potential, ±0.8 kcal/mol)

Reactions of BCC1(Br)NS1.C[C@H]1C(=S)[C@H]1C

| product | barrier (kcal/mol) |
|---|---|
| C[C@@H](C#[S+])[C@H](C)[BH2-]C[C@@]1(Br)NS1 | 15.6 |

* * *

Reactions of C/C=N/N.NC1C=NNC1

| product | barrier (kcal/mol) |
|---|---|
| C=CN(N)[C@H]1NNC[C@H]1N | 39.2 |
| C[C@H](N=N)[C@@H]1NNC[C@@H]1N | 41.2 |
| C/C=N/N[C@H]1NNC[C@@H]1N | 51.2 |

* * *

Reactions of C=C(C)C(N)C#C/C(Br)=C\C

| product | barrier (kcal/mol) |
|---|---|
| C=CC(Br)=C=CC(N)C(=C)C | 50.0 |
| C=C(C)C1(N)C=C1/C(Br)=C\C | 66.5 |
| C#CC.C/C=C(/Br)C=C=CN | 69.5 |
| C=C(C)C1N/C1=C/C(Br)=C\C | 93.1 |